Computed reactions, easiest found (gas phase, no zero-point energy; products apart)

reaction, reaction energy, barrier (kcal/mol)
C/C=C(/C)OC(Cl)[SiH2]NC >> C/C=C(/C)OC[SiH](Cl)NC  -38.6 ± 0.7  30.4 ± 0.7
C/C=C(/C)OC(Cl)[SiH2]NC >> C=C=CC.CN[SiH2]C(O)Cl  30.7 ± 0.7  82.9 ± 0.7
C/C=C(/C)OC(Cl)[SiH2]NC >> CC(C)[C@]1(C)N[SiH2][C@H](Cl)O1  -20.6 ± 0.7  96.8 ± 2.1
O=C(O)CNC(=S)NBr >> O=C(O)CN/C(S)=N\Br  7.4 ± 0.6  29.6 ± 0.6
O=C(O)CNC(=S)NBr >> O=C1CNC(S)(NBr)O1  14.6 ± 0.6  37.0 ± 0.6
O=C(O)CNC(=S)NBr >> O=C(O)C/N=C(/S)NBr  19.8 ± 0.6  45.5 ± 0.6
O=C(O)CNC(=S)NBr >> O=C(O)C[NH2+]/C([S-])=N/Br  20.8 ± 0.6  46.7 ± 0.6
O=C(O)CNC(=S)NBr >> OC1=CNC(S)(NBr)O1  42.4 ± 0.6  54.8 ± 0.6
O=C(O)CNC(=S)NBr >> N=C1NCC(O)(Br)OS1  15.8 ± 0.6  55.7 ± 2.1
O=C(O)CNC(=S)NBr >> C=C(O)OSC(=N)NBr  54.1 ± 0.6  74.4 ± 0.6
N[C@@]12N[C@@H]1N2 >> N=CC(=N)N  -69.9 ± 0.4  11.7 ± 0.4
N[C@@]12N[C@@H]1N2 >> N=CN[C]N  -45.5 ± 0.4  22.8 ± 0.4
N/C=C/OC#CO >> C#CN.O=C=CO  1.6 ± 0.5  45.6 ± 0.5